Calculated reaction energies (gas phase, no zero-point energy; products apart; machine-learned potential, ±0.6 kcal/mol)

Start: BN=C=C1[C@@H](C)O[C@@]1(O)OO

| product | reaction energy (kcal/mol) | kind |
|---|---|---|
| BN=C=C(C(=O)OO)C(C)O | -30.2 |  |
| BNC#CC(C)OC(=O)OO | -17.8 |  |
| BN=C=CC(C)OC(=O)OO | -27.6 |  |

Start: B/C=C/C(C)(C)OC

| product | reaction energy (kcal/mol) | kind |
|---|---|---|
| BCC=C(C)C.C=O | 13.3 | loss of formaldehyde |
| COC(C)(C)C1BC1 | 12.8 |  |
| BC1COC(C)(C)C1 | -15.1 |  |
| C=C[BH2-][O+](C)C(=C)C | 13.1 |  |
| BC=C=C(C)C.CO | 24.8 | loss of methanol |

Start: C=NC(CC)CCO

| product | reaction energy (kcal/mol) | kind |
|---|---|---|
| CCC1CCOCN1 | -12.0 |  |
| C/N=C/CCO.C=C | 22.0 | loss of ethylene |
| C=N.CC/C=C/CO | 22.9 |  |
| C=[NH+][C-](CC)CCO | 29.4 | [1,2] hydrogen shift |
| [C-]#[N+]C(CC)CCO.[H][H] | 30.0 | loss of hydrogen |
| C=NC(C)CC.C=O | 18.7 | loss of formaldehyde |
| CCC1CCON1C | 23.6 |  |